Computed reactions, easiest found (gas phase, electronic energies; reactants and products apart; closed-shell steps only; machine-learned potential)

reaction, barrier, reaction energy (kcal/mol)
CO[C@@H]1OCC(=O)[C@H]1N>>CO/C(=C\N)OCC=O  65.8 ± 0.7  24.5 ± 0.6
CO[C@@H]1OCC(=O)[C@H]1N>>CO/C=C(\N)C(=O)CO  66.6 ± 0.7  3.0 ± 0.6
CO[C@@H]1OCC(=O)[C@H]1N>>CO[C-]1OCC(=O)C1[NH3+]  73.5 ± 0.6  70.9 ± 0.6
CO[C@@H]1OCC(=O)[C@H]1N>>CO[C@@H]1OC=C(O)[C@H]1N  81.0 ± 0.6  11.5 ± 0.6
NN1C=C1.O=Cc1nnc(O)o1>>NN1CC1n1nc(C=O)oc1=O  9.3 ± 0.9  -73.1 ± 0.8
CON(C)P(C)/C(C)=C1/CN1>>CN=P(C)(OC)/C(C)=C1/CN1  48.0 ± 2.1  -49.5 ± 0.8
CON(C)P(C)/C(C)=C1/CN1>>C=NP(C)/C(C)=C1/CN1.CO  58.2 ± 0.8  -15.5 ± 0.8
CON(C)P(C)/C(C)=C1/CN1>>C/C(=C1\CN1)P(C)N(C)CO  78.7 ± 2.1  -40.0 ± 0.8
CC1=C(C)[C@@H](C)O[C@H]1S>>C/C(C=S)=C(\C)C(C)O  36.5 ± 0.6  11.6 ± 0.7
CC1=C(C)[C@@H](C)O[C@H]1S>>C[C@@H]1[C@@H](C)O[C@H]2S[C@@]12C  56.2 ± 0.7  1.3 ± 0.6
CC1=C(C)[C@@H](C)O[C@H]1S>>C=C/C(C)=C(/C)C(O)S  69.2 ± 0.6  16.5 ± 0.6
CC1=C(C)[C@@H](C)O[C@H]1S>>C/C=C(\C)C(C)OC=S  81.4 ± 0.6  16.3 ± 0.6
B1CCCC1.O=C=NC(=O)N=O>>O=c1nc(OB2CCCC2)[nH]o1  4.7 ± 0.8  -79.9 ± 0.9
B1CCCC1.O=C=NC(=O)N=O>>O=C=NC(N=O)OB1CCCC1  8.5 ± 0.8  -49.3 ± 0.9
CC(=N/C(=O)O)/N=N/C#N>>CC1=NN(C#N)OC(O)=N1  32.8 ± 0.7  27.5 ± 0.7
Fc1no[nH]on1F>>N=O.O=N/C(F)=N/F  17.1 ± 0.6  -4.7 ± 0.6